Computed reactant, transition state and product (gas phase, no zero-point energy; machine-learned potential, ±0.02 eV)

SC1(CBr)CCS1 → S=C(CBr)CCS

Start (Å)
S 0.461 1.998 0.768
C 0.338 0.224 0.288
C 1.777 -0.232 0.146
Br 1.974 -2.047 -0.520
C -0.635 -0.010 -0.885
C -1.831 -0.434 -0.021
S -0.731 -0.741 1.415
H -0.340 1.911 1.833
H 2.308 0.402 -0.559
H 2.281 -0.206 1.107
H -0.792 0.860 -1.517
H -0.288 -0.847 -1.488
H -2.530 0.370 0.188
H -2.361 -1.320 -0.353

Saddle point (Å), 1.51 eV above the start
S -1.545 1.512 -0.464
C -0.582 0.035 -0.175
C -1.320 -1.216 -0.549
Br -0.213 -2.827 -0.517
C 0.282 0.057 1.099
C 1.474 0.813 0.510
S 1.016 0.415 -1.235
H 0.151 1.595 -1.352
H -1.727 -1.142 -1.550
H -2.123 -1.381 0.166
H 0.577 -0.950 1.392
H -0.217 0.559 1.923
H 1.434 1.889 0.640
H 2.457 0.419 0.747

Product (Å), -0.11 eV from the start
S -1.486 1.245 -0.904
C -0.917 0.007 -0.024
C -1.749 -1.224 0.180
Br -0.991 -2.688 -0.863
C 0.405 -0.002 0.695
C 1.404 1.062 0.284
S 2.188 0.756 -1.322
H 1.112 1.021 -2.071
H -2.763 -1.088 -0.173
H -1.727 -1.558 1.213
H 0.848 -0.995 0.590
H 0.165 0.119 1.759
H 0.946 2.048 0.279
H 2.229 1.075 0.993

Bond lengths, start to saddle to product (Å; atoms in order): S1–H8 1.34, 1.92, 2.86; C2–S7 1.83, 1.95, 3.45; S7–H8 2.71, 1.47, 1.34